Calculated reaction path (gas phase, no zero-point energy; from a machine-learned potential, ±3 kJ/mol)

C=C=C(CS)CCS → C=S.CC#CCCS

Reactant (Å):
C -0.8 0.3 -2.7
C -0.3 0.4 -1.5
C 0.1 0.5 -0.3
C 1.4 1.1 0.1
S 2.6 1.3 -1.3
C -0.7 -0.0 0.9
C -0.3 -1.4 1.3
S -1.2 -2.0 2.8
H -1.3 1.1 -3.2
H -0.6 -0.6 -3.3
H 1.3 2.0 0.6
H 1.9 0.4 0.8
H 1.8 2.0 -2.1
H -1.8 -0.0 0.6
H -0.6 0.7 1.7
H -0.4 -2.1 0.5
H 0.7 -1.4 1.6
H -2.4 -2.0 2.3

Transition state (Å), 162 kJ/mol above it:
C -2.7 -0.7 -0.2
C -1.4 -0.5 -0.5
C -0.2 -0.4 -0.2
C -0.1 -0.8 1.7
S -1.5 -1.1 2.6
C 1.2 -0.0 -0.7
C 1.4 1.5 -0.5
S 3.1 2.0 -1.0
H -3.4 0.1 -0.3
H -3.2 -1.6 -0.6
H 0.4 0.1 1.9
H 0.6 -1.7 1.5
H -2.6 -0.9 1.0
H 1.9 -0.6 -0.1
H 1.3 -0.3 -1.7
H 0.7 2.0 -1.2
H 1.3 1.8 0.5
H 3.0 1.6 -2.3

Product (Å), at 87 kJ/mol:
C -2.8 -0.8 -0.1
C -1.4 -0.5 -0.4
C -0.2 -0.3 -0.7
C -0.0 -1.0 2.5
S -1.3 -1.3 3.4
C 1.2 0.1 -1.0
C 1.5 1.6 -0.8
S 3.2 2.0 -1.1
H -3.4 0.1 -0.3
H -3.1 -1.6 -0.7
H 0.4 0.0 2.3
H 0.5 -1.8 1.9
H -2.9 -1.0 0.9
H 1.8 -0.5 -0.3
H 1.4 -0.3 -2.0
H 0.8 2.1 -1.5
H 1.3 1.9 0.2
H 3.2 1.7 -2.5

Bond lengths, start to saddle to product (Å; atoms in order): C3–C4 1.51, 1.93, 3.23; S5–H13 1.34, 1.94, 2.98; C1–H13 3.18, 1.17, 1.09


C/C=N/C(C)SN(C)C → C/C=N/C(C)=S.CNC (loss of dimethylamine)

Reactant (Å):
C -1.0 -2.4 2.0
C -0.6 -1.5 0.8
N -1.5 -1.0 0.1
C -1.1 -0.1 -1.0
C -1.6 -0.7 -2.3
S 0.7 0.3 -1.2
N 0.9 1.3 0.1
C 0.9 2.7 -0.2
C 2.2 1.0 0.8
H -2.1 -2.4 2.0
H -0.6 -2.1 2.9
H -0.6 -3.4 1.8
H 0.5 -1.4 0.7
H -1.6 0.9 -0.8
H -1.5 -0.0 -3.1
H -1.0 -1.6 -2.5
H -2.6 -1.0 -2.2
H 1.0 3.3 0.7
H 1.7 3.0 -0.9
H -0.0 2.9 -0.7
H 3.1 1.2 0.2
H 2.3 1.6 1.7
H 2.2 -0.1 1.1

Transition state (Å), 214 kJ/mol above it:
C -0.7 -3.5 1.3
C -0.3 -2.3 0.5
N -1.1 -1.4 0.1
C -0.7 -0.3 -0.6
C -1.6 -0.2 -1.9
S 1.0 0.1 -0.9
N 0.7 1.6 0.1
C 0.8 2.9 -0.7
C 1.4 1.7 1.4
H -1.7 -3.4 1.6
H -0.1 -3.6 2.2
H -0.6 -4.4 0.7
H 0.8 -2.3 0.2
H -0.3 1.2 0.1
H -1.4 0.8 -2.4
H -1.5 -1.0 -2.6
H -2.6 -0.1 -1.6
H 0.5 3.7 -0.1
H 1.9 3.0 -1.0
H 0.2 2.8 -1.6
H 2.5 1.8 1.2
H 1.1 2.6 1.9
H 1.2 0.8 1.9

Product (Å), at 7 kJ/mol:
C -1.2 -3.2 1.1
C -1.0 -2.3 -0.0
N -1.9 -1.5 -0.5
C -1.6 -0.6 -1.5
C -2.4 -0.8 -2.7
S -0.4 0.6 -1.3
N 2.3 1.8 0.7
C 1.9 2.9 -0.1
C 2.2 2.0 2.1
H -2.3 -3.2 1.4
H -0.6 -3.0 2.0
H -1.0 -4.2 0.8
H 0.1 -2.2 -0.4
H 1.7 1.0 0.4
H -2.1 -0.1 -3.5
H -2.4 -1.8 -3.0
H -3.5 -0.5 -2.4
H 0.8 3.2 0.2
H 2.5 3.8 0.1
H 1.9 2.7 -1.1
H 2.9 2.8 2.4
H 1.2 2.3 2.4
H 2.4 1.1 2.7

Changing bonds at start, saddle and product (Å; atoms numbered as listed): C4–H14 1.09, 1.67, 4.14; S6–N7 1.72, 1.82, 3.61; N7–H14 2.74, 1.16, 1.01